Easiest reactions found, calculated (gas phase, electronic energies; products apart; closed-shell steps only; ±1.3 kcal/mol)

Reactant: CC(=O)OCC(=O)C(=O)Cc1ccc(C#N)cc1
Product: C=C=O.N#Cc1ccc(CC(=O)C(=O)CO)cc1
Barrier: 78.5 kcal/mol
Reaction energy: 38.6 kcal/mol